[R]c1ccccn1 with hydrogen cyanide ([4+2] cycloaddition): calculated barriers against R (gas phase, no zero-point energy; relative to separate molecules; lowest routes found; ±0.8 kcal/mol)

R = trifluoromethyl: C#N.FC(F)(F)c1ccccn1 → FC(F)(F)[C@]12C=C[C@H](C=N1)C=N2

R,barrier / kcal/mol,reaction energy / kcal/mol
oxiranyl,39.9,17.0
2-thienyl,40.5,20.4
ethynyl,41.8,20.4
trifluoromethyl,39.9,14.5
H,40.3,16.3
acetyl,40.1,18.4
trifluoromethoxy,40.3,17.4
isopropenyl,40.0,18.2